Loss of hydrogen fluoride: 6 computed examples (gas phase, electronic energies; products apart; closed-shell steps only; machine-learned potential, ±0.5 kcal/mol)

reaction energy, barrier in kcal/mol
- CC(O)(O)C(F)F → C[C@@]1(O)O[C@H]1F.F: +28, 68
- OC(O)(O)CF → F.O=C(O)CO: -3, 64
- C[C@@H]1[C@@H](Cl)[C@H]1CF → C=C1[C@H](C)[C@H]1Cl.F: +23, 71
- C/C=N/C(O)(F)NC → C/C=N/C(=O)NC.F: -8, 17
- OC(O)(CC(F)(F)F)C(F)F → F.O[C@@]1(CC(F)(F)F)O[C@H]1F: +27, 68
- CCC/N=C\CF → C=C/N=C/CC.F: +4, 71